Isomers by computed energy, kJ/mol (gas phase, electronic energies; best shapes found; machine-learned potential, ±3 kJ/mol)

| isomer | energy |
|---|---|
| CC(=O)CCNC(=O)CB(O)O | 0 |
| C/C(O)=C/CNC(=O)CB(O)O | 64 |
| CC(=O)CC/N=C(/O)CB(O)O | 77 |

| isomer | energy |
|---|---|
| O=c1cc(C(F)F)[nH]c(=O)[nH]1 | 0 |
| O=c1cc(C(F)F)nc(O)[nH]1 | 38 |
| O=c1nc(O)cc(C(F)F)[nH]1 | 50 |
| O=C1CC(C(F)F)=NC(=O)N1 | 61 |
| O=C1C=C(C(F)F)N=C([O-])[NH2+]1 | 184 |

| isomer | energy |
|---|---|
| C=N/C(N)=C(/Br)CC=O | 0 |
| C=N/C(N)=C(\Br)CC=O | 9 |
| N=C1NCO[C@H]2C[C@@]12Br | 10 |
| C=N[C@]1(N)O[C@H]2C[C@]21Br | 128 |

| isomer | energy |
|---|---|
| C[C@]1(F)C[C@@H](O)CO1 | 0 |
| COC(C)(F)CC=O | 56 |
| COC(C)(F)/C=C\O | 100 |